[R]NC(=O)NOC(F)(F)F ([1,3] hydrogen shift): calculated barriers for 5 substituents R (gas phase, electronic energies; closed-shell steps only; lowest routes found; ±0.8 kcal/mol)

R = aminomethyl: NCNC(=O)NOC(F)(F)F → NC/N=C(/O)NOC(F)(F)F

| R | barrier (kcal/mol) | reaction energy (kcal/mol) |
|---|---|---|
| fluoromethyl | 53.6 | 18.1 |
| ethyl | 53.4 | 19.9 |
| methoxymethyl | 52.5 | 17.3 |
| H | 53.3 | 15.4 |
| aminomethyl | 56.5 | 21.6 |